Loss of hydrogen sulfide, calculated barrier and reaction energy (electronic energies, gas phase; products apart; closed-shell steps only; machine-learned potential)

barrier, reaction energy in kcal/mol
ON1CC(S)CP1>>ON1C=CCP1.S  75.3 ± 2.1  +18.4 ± 0.5
B/C=C/C(C)(C)S>>BC=C=C(C)C.S  74.8 ± 0.5  +28.9 ± 0.5
NC[C@@H]1C[C@@H](S)CO1>>NCC1C=CCO1.S  73.4 ± 0.6  +21.5 ± 0.6
C=C=CCCC(C)S>>C=C=CC/C=C\C.S  70.9 ± 0.6  +21.8 ± 0.6
CCC1(/C=C(\O)S)CC1>>CCC1(C=C=O)CC1.S  51.6 ± 0.6  +14.4 ± 0.6
CC(C)C(N)(S)SS>>CC(C)C(=N)SS.S  45.6 ± 0.6  +11.0 ± 0.6